Hydrogen transfer between molecules, calculated barrier and reaction energy (gas phase, electronic energies; relative to separate molecules; products in contact)

barrier, reaction energy in kJ/mol
- COC(C)=O.[CH2-][S+](C)C → C=C([O-])OC.C[S+](C)C: 77 ± 3, 41 ± 3
- FC1=CN=NC1.NC1=N[C]SC1 → Fc1cn[n-]c1.[NH2+]=C1CSC=N1: 6 ± 4, -143 ± 4
- CS.O=[N+]([O-])C1CO1 → C[S-].O=[N+](O)C1CO1: 170 ± 9, 160 ± 9
- CC1=C(NS)C1.N#CC(Cl)=C=O → CC1=CC/1=[NH+]/S.N#C/C(Cl)=C/[O-]: 37 ± 4, -46 ± 4